Calculated reactions, lowest barriers found (gas phase, no zero-point energy; products apart; closed-shell steps only; ±2 kJ/mol)

product, barrier, reaction energy (kJ/mol)

OCC1CNCO1
C=NCC(O)CO	239	20
C=C1CNCO1.O	329	36
OC/C=C/NCO	352	31
OC[C-]1C[NH2+]CO1	355	300
O=CC1CNCO1.[H][H]	390	115
OC1CCNCO1	415	-41
C1COCN1.C=O	423	98